Calculated reactions, lowest barriers found (gas phase, electronic energies; reactants and products apart; closed-shell steps only)

# Br.Clc1ccccc1

| product | barrier (eV) | reaction energy (eV) |
|---|---|---|
| ClC1(Br)C=CCC=C1 | 1.71 ± 0.03 | 0.70 ± 0.03 |
| ClC1=CC(Br)CC=C1 | 1.84 ± 0.03 | 0.54 ± 0.03 |
| Cl[C@H]1C=C[C@H](Br)C=C1 | 1.86 ± 0.03 | 0.60 ± 0.03 |
| ClC1=CC=CC(Br)C1 | 1.87 ± 0.03 | 0.50 ± 0.03 |
| ClC1=CC=CCC1Br | 1.97 ± 0.03 | 0.54 ± 0.03 |
| ClC1=CCC(Br)C=C1 | 1.98 ± 0.03 | 0.56 ± 0.03 |
| ClC1(Br)C=CC=CC1 | 1.98 ± 0.03 | 0.69 ± 0.03 |


# N[C@@]1(C(O)=S)N=N[C@H]1Cl

| product | barrier (eV) | reaction energy (eV) |
|---|---|---|
| N#N.N/C(=C\Cl)C(O)=S | 0.59 ± 0.09 | -2.87 ± 0.03 |
| N/C(=N/N=C\Cl)C(O)=S | 1.07 ± 0.03 | -1.09 ± 0.03 |
| N[C@@]1(C(=O)S)N=N[C@H]1Cl | 1.39 ± 0.03 | -0.06 ± 0.03 |
| NC1=NNC1Cl.O=C=S | 1.72 ± 0.03 | -0.68 ± 0.03 |


# C=NC(=O)C[N+](=O)[O-]

| product | barrier (eV) | reaction energy (eV) |
|---|---|---|
| C=[N+]([O-])OCN=C=O | 1.34 ± 0.03 | 0.12 ± 0.02 |
| C=NC(=O)O[N+](=C)[O-] | 2.51 ± 0.02 | 0.57 ± 0.02 |
| C=NC(=O)/C=[N+](/[O-])O | 2.54 ± 0.03 | 0.20 ± 0.02 |
| O=C1CN(O)OC=N1 | 2.83 ± 0.09 | -0.21 ± 0.02 |
| C=NC(=O)CON=O | 2.89 ± 0.02 | 0.04 ± 0.02 |
| C#[N+]C(=O)CN([O-])O | 3.01 ± 0.09 | 2.56 ± 0.09 |


# C=NC(=C)C#CCCl

| product | barrier (eV) | reaction energy (eV) |
|---|---|---|
| ClCC#CC1=NCC1 | 1.73 ± 0.02 | 0.18 ± 0.02 |
| C=C=C(Cl)C(=C)N=C | 2.48 ± 0.09 | 0.05 ± 0.02 |
| C#[N+][C-](C)C#CCCl | 2.57 ± 0.02 | 1.13 ± 0.02 |
| C=C=C=C(CCl)N=C | 2.60 ± 0.02 | 0.34 ± 0.02 |
| C=C1C(=C=CCl)N1C | 2.82 ± 0.02 | 1.48 ± 0.02 |


# C=C(C)CC(=O)/N=C/C(F)(F)F

| product | barrier (eV) | reaction energy (eV) |
|---|---|---|
| C=C(C)CC(N=C=O)C(F)(F)F | 0.96 ± 0.04 | -0.78 ± 0.04 |
| C=C(C)/C=C(O)\N=C\C(F)(F)F | 3.00 ± 0.04 | 0.39 ± 0.04 |
| C=C(C)CC(=O)N=C=C(F)F.F | 3.90 ± 0.04 | 2.18 ± 0.04 |


# CC(=O)Cc1ccc(C(C)(C)C)cc1

| product | barrier (eV) | reaction energy (eV) |
|---|---|---|
| C[C@@H]1C=C2C=CC(C(C)(C)C)=C[C@H]2O1 | 3.45 ± 0.02 | 1.51 ± 0.03 |